Isomers by computed energy, kJ/mol (gas phase, no zero-point energy; best shapes found; from a machine-learned potential)

isomer,energy
[O-]/C=C/c1ccccc1,0
O/C=[C-]/c1ccccc1,162 ± 2
O/[C-]=C/c1ccccc1,172 ± 2

isomer,energy
CO[C@@]1(F)C[C@@]2(O)CCN=C21,0
C=C(F)C1=C(O)CCN1OC,94 ± 3
CON1CCC2(O)CC(F)=C12,199 ± 3

isomer,energy
C=COC(C)/N=C/C,0
C=COC(C)/N=C\C,17 ± 2
C=CN1[C@H](C)O[C@@H]1C,25 ± 2

isomer,energy
CCC(=S)C1=C(C)C=NOC1,0
C=C1C=NOC/C1=C(/S)CC,17 ± 3
CCC(=S)C1=CONC=C1C,38 ± 3
C=C(C(=S)CC)/C(C)=C\N=O,92 ± 3
CC/C([S-])=C1\CO[NH+]=C=C1C,151 ± 3